Calculated barriers (electronic energies, gas phase; relative to separate molecules; machine-learned potential)

reaction, barrier (kcal/mol)
C#CCN=C=O.C=COC>>C#C/C=N/C(=O)C(C)OC,40.6 ± 0.7
C#CCN=C=O.C=COC>>C=COCC(=C)CN=C=O,74.8 ± 2.1